Calculated reaction energies (electronic energies, gas phase; products apart; ±3 kJ/mol)

reaction, reaction energy (kJ/mol)
CCCC(=O)/C(CC)=N\N>>CCC/C(O)=C(\CC)N=N  38
CCCC(=O)/C(CC)=N\N>>CCC/C([O-])=C(\CC)[NH+]=N  51
CCCC(=O)/C(CC)=N\N>>CCC#[N+][NH-].CCCC=O  219
CC#CCC(=S)CC>>CCc1ccc(C)s1  -201
CC#CCC(=S)CC>>C=C=C1CC1(S)CC  85
CC#CCC(=S)CC>>CCC1C=C=C(C)S1  100
CC#CCC(=S)CC>>CCC12CC1=C(C)S2  180